Computed activation energies (gas phase, electronic energies; relative to separate molecules; closed-shell steps only)

reaction, barrier (kcal/mol)
C=C(C#CNC)OCN >> C=C1[C-]=C(NC)[NH2+]CO1  33.5 ± 0.6
C=C(C#CNC)OCN >> C=N.CNC#CC(C)=O  35.9 ± 0.6
C=C(C#CNC)OCN >> C=C(O)C#CNC.C=N  52.4 ± 0.6
C=C(C#CNC)OCN >> CN=C=C=C(C)OCN  55.7 ± 0.6
C=C(C#CNC)OCN >> C=C1OCN/C1=C\NC  70.5 ± 2.1
C=C(C#CNC)OCN >> C/N=C\C1=C(OCN)C1  75.3 ± 0.6
B1CC=COC1.FC(Cl)N=S >> F[C@H](Cl)NS[C@@H]1C=CBCO1  -3.3 ± 0.8
B1CC=COC1.FC(Cl)N=S >> F[C@H](Cl)N(S)[C@H]1C=CBCO1  2.1 ± 0.8
B1CC=COC1.FC(Cl)N=S >> F/C(Cl)=N/[S+]1[BH-]2CCC1OC2  8.7 ± 0.8
Cl[C@H]1[C@H]2CP[C@@H]12.S=C(Cl)N1CO1 >> C=NC(=S)Cl.O=[PH]1CC2C(Cl)C21  6.8 ± 0.8
FC(F)C1C[NH+]1[B-](F)(F)F >> F.FB(F)N1CC1C(F)F  44.8 ± 0.7
FC(F)C1C[NH+]1[B-](F)(F)F >> FCC(NB(F)F)C(F)F  55.5 ± 0.8
FC(F)C1C[NH+]1[B-](F)(F)F >> FB(F)NCC(F)C(F)F  58.1 ± 0.7
FC(F)C1C[NH+]1[B-](F)(F)F >> F.FB(F)[C@H]1N[C@@H]1C(F)F  78.1 ± 0.7
FC(F)C1C[NH+]1[B-](F)(F)F >> FC1C[NH+]([B-](F)(F)F)C1F  82.6 ± 0.7
FC(F)C1C[NH+]1[B-](F)(F)F >> F.F/C=C1\C[NH+]1[B-](F)(F)F  85.1 ± 0.7
FC(F)C1C[NH+]1[B-](F)(F)F >> FC(F)=CC[NH2+][B-](F)(F)F  85.5 ± 0.8
CC12CCC(=C1O)NC2 >> CC1=C(O)C2(CC2)NC1  31.2 ± 2.1
CC12CCC(=C1O)NC2 >> C[C@]12CCC(=NC1)[C@H]2O  46.9 ± 2.1
C=C=NCCC(Cl)N1CC1 >> C=CC(Cl)N1CC1.CC#N  43.8 ± 0.7
C=C=NCCC(Cl)N1CC1 >> C#CNCCC(Cl)N1CC1  56.2 ± 0.7
C=C=NCCC(Cl)N1CC1 >> C=C1NCCC(Cl)[N+]12[CH-]C2  60.8 ± 0.7
C=C=NCCC(Cl)N1CC1 >> C=C1CCN2C(Cl)CCN12  73.3 ± 2.1
CBC(=O)N(N)CNP >> C=NP.C[BH-]1[NH2+]N=C1O  46.5 ± 0.6
CBC(=O)N(N)CNP >> CBC(=O)N(C)N.N=P  76.3 ± 0.6
CC1NN1CF >> C/C=[NH+]/[N-]CF  43.9 ± 0.4